Addition, calculated (gas phase, no zero-point energy; relative to separate molecules; closed-shell steps only)

(barrier, reaction energy; kcal/mol)
C=P(C)(C)C.O=C/C=C/C=O>>CP(C)(C)(C)OC=C=CC=O  13 ± 1  -6 ± 1
CN.N#Cc1ccc(CN)cc1>>CNC1CC(C#N)=CC=C1CN  63 ± 1  12 ± 1
CS.N#C/C=C/C=O>>CSC(C#N)CC=O  47 ± 1  -20 ± 1
C=CC=O.NO>>CC(C=O)ON  46 ± 1  -16 ± 1
C=C/C=C\OC.NCC(F)F>>COC/C=C\CC(F)(F)CN  65 ± 2  -20 ± 1
C#N.O=C/C=C/C1CO1>>N=CC(C=O)/C=C1/CO1  45 ± 1  3 ± 1